Isomers, calculated energies in kJ/mol (gas phase, electronic energies; best shapes found)

isomer,energy
CC(OC(=O)F)C(Cl)Cl,0
OC1(F)CCC(Cl)(Cl)O1,4 ± 3
CCC(Cl)(Cl)OC(=O)F,18 ± 3
C[C@@H]1C(Cl)(Cl)O[C@]1(O)F,71 ± 3

isomer,energy
CC(=O)CPCC(C)=O,0
CC1=CPCC(C)(O)O1,5 ± 3
C=C(O)CPCC(C)=O,32 ± 3
C=C(C)OPCC(C)=O,32 ± 3
CC(=O)CP1CC1(C)O,63 ± 3

isomer,energy
CCC1(C)CCOC1=N,0
CCC(C)(C#N)CCO,24 ± 3
C=CC(C)(CC)C(=N)O,44 ± 3

isomer,energy
C[BH-]1C=COC(C)=[NH+]1,0
CB1C=COC1(C)N,10 ± 2
CB(/C=C\[O-])C(C)=[NH2+],40 ± 2
C=C(N)B(C)CC=O,48 ± 2
C=C(N)B(C)/C=C\O,62 ± 2
CB(CC=O)C(C)=N,63 ± 3
CC(C)(N)/B=C\C=O,174 ± 2

isomer,energy
CC1CCSCN1,0
CC1CCSN1C,66 ± 2
C=NC(C)CCS,68 ± 2

isomer,energy
CC[NH+](C)/N=C(/N)[S-],0
CCN/N=C(/N)SC,21 ± 2
CCNNC(=N)SC,25 ± 2

isomer,energy
CCC/C=C/PC#N,0
N#CPCC1CCC1,21 ± 2
C1=P(CC2CCC2)=N1,130 ± 2

isomer,energy
CPc1ccco1,0
C/P=C1/C=CCO1,45 ± 2
C/P=C1\C=CCO1,56 ± 2
C/P=C1/CC=CO1,65 ± 2
CP1[C@@H]2C=CO[C@@H]21,76 ± 2
C1=CC2(CP2)OC1,98 ± 2
CPC=C=CC=O,114 ± 2
CP=C=C/C=C\O,122 ± 2

isomer,energy
OC1C=CC(=[OH+])O1,0
O=C(O)/C=C\C=[OH+],54 ± 1
[O+]#C/C=C\C(O)O,85 ± 1
O[C@@H]1O[C@H]1C=C=[OH+],358 ± 1

isomer,energy
CC(C)/C=C/C(C)O,0
C/C=C/C(O)C(C)C,2 ± 1
CC(C)C[C@@H]1O[C@@H]1C,44 ± 1